Easiest reactions found, calculated (gas phase, electronic energies; relative to separate molecules; ±0.9 kcal/mol)

{
  "reactant": "C=CC1=CC(=O)N=N1.[C-]1=C[SiH2]C=[NH+]1",
  "reactions_kcal_mol": [
    {
      "product": "[O-]C1=C/C(=C/CC2=C[SiH2]C=[NH+]2)N=N1",
      "barrier": -3.5,
      "reaction_energy": -41.3,
      "type": "addition"
    }
  ]
}